Isomers, calculated energies in kcal/mol (gas phase, no zero-point energy; best shapes found; from a machine-learned potential)

CC1(C)CCC(S)N=[NH+][N-]1  0.0
CC1(C)CCC(S)N2NN21  15.7 ± 0.7
CC1(C)CCC([S-])[NH+]2NN21  39.3 ± 0.7
CC1(C)CCC(S)N2[N-][NH+]21  46.3 ± 0.7
CC1(C)CCC(S)[NH+]2[N-]N21  47.1 ± 0.7

C=CC1CN=CC=C1C  0.0
C=C1[C@H]2CN[C@@H]1C=C2C  8.8 ± 0.6
CC#CC1CC=CCN1  20.4 ± 0.6
C=CC1CNC=C=C1C  43.6 ± 0.6
C=C[C@]12CNC=C1[C@@H]2C  53.6 ± 0.7

C[N+]1=NSC2C[C-]21  0.0
CN(N=S)C1=CC1  0.2 ± 0.5
CN1NSC2C=C21  7.2 ± 0.5

N#Cc1ccc(CN=C=S)cc1  0.0
N#Cc1ccc(/C=N/C=S)cc1  15.6 ± 0.9
N#CC1=CC/C(=C\N=C=S)C=C1  23.5 ± 0.8
N#CC1=C[C@H]2[C@@H](C=C1)[C@@H]2N=C=S  35.0 ± 0.8

CC(CNC=O)C(=S)CO  0.0
C[C@H]1CNS[C@H]1COC=O  0.8 ± 0.7
CC(CN)C(=S)COC=O  2.1 ± 0.7
CC(CN)/C(S)=C\OC=O  6.7 ± 0.7
C[C@H](CN)C1=CO[C@@H](O)S1  7.6 ± 0.7
C=C(SOC=O)C(C)CN  16.8 ± 0.7
C/C(CN)=C1\COCOS1  31.3 ± 0.7

C[C@]12C[C@H]1NC(=S)C2=O  0.0
CC1(C)C=NC(=S)C1=O  1.4 ± 0.6
CC1CC=NC(=S)C1=O  3.3 ± 0.6
C[C@]12C[C@H]1N=C(S)C2=O  4.3 ± 0.6
C[C@]12C(=O)C(=S)[C@H]1[C@H]2N  29.0 ± 0.7
CC1=C([O-])C(=S)[NH+]=CC1  29.6 ± 2.1
CC1=CC1NC(S)=C=O  63.8 ± 0.6

C/C=C/C(=O)CNO  0.0
CCC1C(=O)CN1O  6.0 ± 0.6
CCC1C(=O)C[NH+]1[O-]  25.2 ± 0.6
C=C([O-])C(CC)[NH+]=O  38.8 ± 2.1

CNCC(=O)C(C)F  0.0
C/N=C/[C@H](O)[C@H](C)F  1.5 ± 0.6
CN/C=C(/O)C(C)F  9.7 ± 0.6

C=C(F)C(C)(S)N=C=CC  0.0
C[C@@]1(F)S[C@]1(C)NC1=CC1  19.8 ± 0.7
C=C(F)C(C)(S)NC1=CC1  27.0 ± 0.7
C=C(F)C(C)([S-])[NH+]=C1CC1  33.0 ± 0.7
C[C@@]1(F)N(C2=CC2)[C@]1(C)S  35.9 ± 0.7
C=C(F)C(C)([S-])[NH2+]C1=CC1  56.9 ± 0.7

CC(=O)/C=C/CN  0.0
CC#CC(O)CN  25.2 ± 0.5
CC(O)=C=CCN  26.4 ± 0.5